Calculated relative energies of isomers, kcal/mol (gas phase, no zero-point energy; best shapes found)

CO[Si](N)(O)CO < CO[SiH](O)NCO < CON[Si](C)(O)O < CON[SiH](O)CO
0, 7 ± 1, 28 ± 1, 85 ± 1

C=CC1=C(S)[SiH2]C(=S)C1 < C/C=C1/CC(=S)[SiH2]C1=S < S=C1CC2(CC2)C(=S)[SiH2]1 < C/C=C1/CC(=S)[SiH]=C1S < C/C=C1\C=C([S-])[SiH2]C1=[SH+]
0, 6 ± 1, 11 ± 1, 19 ± 1, 29 ± 2

C=C1CC(C)C1=N < C=C1CN/C1=C\C < C=C1CN/C1=C/C < C[C@H]1C[C@]12C=NC2 < C[C@H]1C[C@]23CN2[C@H]13 < CC1CC2=C1NC2
0, 10 ± 1, 11 ± 1, 18 ± 1, 44 ± 1, 56 ± 1

C1N[C@H]2O[C@H]2N1 < O=CC1NCN1 < OC=C1NCN1
0, 6 ± 1, 13 ± 1

ClC1=C2CC2[SiH2]O1 < C=CC(=[SiH2])C(=O)Cl < O=C(Cl)[C@]12C[C@H]1[SiH2]2 < C=C1[SiH2]/C1=C(/O)Cl < [OH+]=C(Cl)[C@@]12C[C@H]1[SiH-]2
0, 4 ± 1, 5 ± 1, 25 ± 1, 44 ± 1

N[C@@]12BOC[C@@H](C1)C2 < [NH2+]=C1CC2CO[BH-]1C2 < NC1CC2C=[O+][BH-]1C2 < NC1=CC2C[OH+][BH-]1C2 ≈ N=C1CC2C[OH+][BH-]1C2 < [NH2+]=C1[BH2-]CC(C=O)C1
0, 9 ± 1, 18 ± 1, 23 ± 1, 23 ± 1, 27 ± 1

C=C1C=CC(C)(C)C1=N < CC(C)CC1C=C1C#N < CC1(C)CC2C=C2C1=N < CC1(C)C[C@]23C=C2[C@]13N
0, 40 ± 1, 53 ± 1, 88 ± 1

CC=C=C(C)C(C)C=O ≈ CC#C[C@H](C)[C@H](C)C=O < CC1=C=C(C)C(C)CO1 < C=CCOC(C)C#CC < CC1=C2[C@H](C)[C@@]2(C)CO1
0, 0, 19 ± 1, 22 ± 1, 27 ± 1

CN1C=CC(=S)N(C)C1 < CN1C=[N+](C)C([S-])=CC1 < CN1C=CC([S-])[N+](C)=C1
0, 20 ± 1, 24 ± 1

CC1CCN[SiH2]1 < CCC/C=N\[SiH3] < CC([SiH3])CC=N < CC([SiH2-])CC=[NH2+]
0, 21 ± 1, 30 ± 1, 80 ± 2